Lowest calculated barriers found (gas phase, electronic energies; products apart; from a machine-learned potential)

CC(F)CC1=CNS1

| product | reaction energy (kcal/mol) | barrier (kcal/mol) | kind |
|---|---|---|---|
| CC(F)CC(=S)C=N | -17.6 ± 0.6 | 24.4 ± 2.1 | ring opening |

C[C@@]1([C@@](O)(F)Cl)C[C@H]1N

| product | reaction energy (kcal/mol) | barrier (kcal/mol) | kind |
|---|---|---|---|
| C[C@@]1(C(=O)F)C[C@H]1N.Cl | -2.2 ± 0.6 | 26.7 ± 0.6 | loss of hydrogen chloride |
| C[C@@]1(C(=O)Cl)C[C@H]1N.F | 1.1 ± 0.6 | 41.5 ± 0.6 | loss of hydrogen fluoride |
| C[C@@]1(CCN)O[C@]1(F)Cl | 11.7 ± 0.6 | 56.1 ± 0.7 |  |
| C[C@H](CC=N)[C@@](O)(F)Cl | -10.0 ± 0.6 | 86.6 ± 0.7 |  |